Substituent effects on [R]CC(=O)OC(C)=O ([1,3] hydrogen shift), calculated (electronic energies, gas phase; closed-shell steps only; lowest routes found)

R = difluoromethyl: CC(=O)OC(=O)CC(F)F → CC(=O)O/C(O)=C\C(F)F

| R | barrier (kcal/mol) | reaction energy (kcal/mol) |
|---|---|---|
| 2-furyl | 72.1 ± 0.5 | +14.5 ± 0.5 |
| isopropenyl | 71.2 ± 0.4 | +15.0 ± 0.4 |
| allyl | 76.3 ± 0.4 | +16.4 ± 0.4 |
| cyano | 67.2 ± 0.7 | +10.7 ± 0.6 |
| trifluoromethyl | 70.3 ± 0.8 | +16.8 ± 0.8 |
| 4-pyridyl | 69.0 ± 0.9 | +14.2 ± 0.9 |
| difluoromethyl | 72.6 ± 0.7 | +16.3 ± 0.7 |
| bromo | 72.9 ± 0.6 | +17.1 ± 0.6 |
| cyclobutyl | 75.1 ± 0.5 | +16.2 ± 0.4 |
| amino | 74.8 ± 0.6 | +14.9 ± 0.6 |
| methoxy | 73.1 ± 0.4 | +17.7 ± 0.4 |
| chloro | 72.2 ± 0.6 | +17.6 ± 0.6 |
| 2-thienyl | 70.2 ± 0.8 | +12.8 ± 0.8 |
| aminomethyl | 75.9 ± 0.6 | +18.4 ± 0.6 |